Calculated relative energies of isomers, kcal/mol (electronic energies, gas phase; best shapes found; from a machine-learned potential, ±0.6 kcal/mol)

C=C1CCCS[SiH]1C=N < C=CC[C@@H]1CN=C[Si@H]1S < C=CCC(=C)[SiH](S)C=N < C=CC[C@@]1(C)N=C[Si@H]1S < C=CC[C@@]1(C)S[Si@H]1C=N
0.0, 6.0, 16.9, 18.9, 22.3